Calculated reactions, lowest barriers found (gas phase, electronic energies; relative to the pair in contact; products in contact; ±0.6 kcal/mol)

{"reactant": "N.O=C(Cc1cccs1)OP(=O)([O-])O", "reactions_kcal_mol": [{"product": "NC(=O)Cc1cccs1.O=P([O-])(O)O", "barrier": 23.1, "reaction_energy": -14.9}]}


{"reactant": "C=C(N)CC=O.[Cl-]", "reactions_kcal_mol": [{"product": "C=C([NH-])CC(O)Cl", "barrier": 36.4, "reaction_energy": 36.2, "type": "addition"}, {"product": "C=C(N)[CH-]C(O)Cl", "barrier": 64.8, "reaction_energy": 49.9, "type": "addition"}, {"product": "[CH-]=C(N)CC(O)Cl", "barrier": 73.6, "reaction_energy": 65.8, "type": "addition"}]}


{"reactant": "C=C(C)CC=N.C=[N+]([O-])[O-]", "reactions_kcal_mol": [{"product": "C=C(C)/C=C/[NH-].C[N+](=O)[O-]", "barrier": 24.1, "reaction_energy": 7.9, "type": "hydrogen transfer between molecules"}, {"product": "CC([O-])(CC=N)CCN=O", "barrier": 26.4, "reaction_energy": -14.9}]}